Calculated reactions (electronic energies, gas phase; products apart; ±0.7 kcal/mol)

CC(C)(Cl)[N:1]1[C:2](=N)[C:3]1(C)Br>>CC(C)(Cl)/[N:1]=[C:3](\C)Br.[NH+]#[C-:2]
broken N1-C2, C2-C3
Ea = 37.7 kcal/mol, ΔE = +4.4 kcal/mol

CC(C)(Cl)N1C(=N)[C:1]1([CH3:2])[Br:3]>>CC(C)(Cl)N1C(=N)[C:1]1=[CH2:2].[BrH:3]
broken C1-Br3, C2-H4; formed Br3-H4
Ea = 43.0 kcal/mol, ΔE = +25.2 kcal/mol

CC1(Br)C(=[NH:4])[N:3]1[C:2](C)(Cl)[CH3:1]>>CC1(Br)C([NH2:4])=[N:3]1.C[C:2](Cl)=[CH2:1]
broken C1-H5, C2-N3; formed N4-H5
Ea = 60.8 kcal/mol, ΔE = +13.8 kcal/mol

CC(C)(Cl)N1[C:1](=[NH:2])[C:3]1(C)Br>>CC(C)(Cl)N([C:1]#[N:2])[CH:3](C)Br
broken C1-C3, N2-H4; formed C3-H4
Ea = 80.3 kcal/mol, ΔE = -28.5 kcal/mol